Calculated reactions (electronic energies, gas phase; reactants and products apart; ±0.6 kcal/mol)

O=C(CC1CCC1)OP(O)(=[O:1])[OH:2].[CH:3]#[N:4] → O=C(CC1CCC1)OP(O)([O:1][CH:3]=[NH:4])=[O:2] (addition): broken O2-H5; formed O1-C3, H5-N4; ΔE -2.9 kcal/mol, Ea = 22.1 kcal/mol

* * *

C[CH2:4][CH2:3][O:2]/C=[CH:1]/Cc1ccccc1 → C([CH2:1]Cc1ccccc1)=[O:2].C[CH:4]=[CH2:3] (loss of propene): broken O2-C3, C4-H5; formed C1-H5; ΔE 7.8 kcal/mol, Ea = 50.3 kcal/mol

CCCO/[CH:2]=[CH:1]/[CH2:3]c1cccc[cH:4]1 → C1=CC(=[CH2:3])[CH2:4]C=C1.CCCO[C:2]#[CH:1] (fragmentation): broken C1-C3, C2-H5; formed C4-H5; ΔE 78.0 kcal/mol, Ea = 98.8 kcal/mol